Computed reactions, easiest found (gas phase, no zero-point energy)

From CC1=C(N=N)CNC1

| product | barrier (kJ/mol) | reaction energy (kJ/mol) |
|---|---|---|
| C=C1CNC/C1=N/N | 186 ± 2 | -3 ± 2 |
| CC12CNCC1=NN2 | 231 ± 2 | 89 ± 2 |
| CC1=C([N-]N)C=[NH+]C1 | 297 ± 9 | 128 ± 9 |
| C1NCC2CNN=C12 | 325 ± 2 | -35 ± 2 |
| C=NC/C(=C/C)N=N | 406 ± 3 | 62 ± 2 |